[1,2] hydrogen shift, calculated barrier and reaction energy (gas phase, electronic energies; closed-shell steps only)

barrier, reaction energy in kJ/mol
C[C+](COc1ccccc1)P(C)C>>CC(/C=[O+]/c1ccccc1)P(C)C  103 ± 4  -2 ± 4
C[C@@H](O)C1=CO[C@@H]1C>>C[C-]1[O+]=C[C@H]1[C@@H](C)O  269 ± 1  186 ± 1
C/C([SiH3])=C1\C\C1=N\O>>C/C([SiH3])=C1\C\C1=[NH+]\[O-]  240 ± 2  48 ± 2
CC(=O)c1cncs1>>CC(=O)C1[C]N=CS1  349 ± 2  310 ± 9
C[C+](C)C1CCC1>>CC(C)[C+]1CCC1  43 ± 1  38 ± 1
O/N=C\S>>ON[C]S  294 ± 1  143 ± 1
CC(=O)Cc1cncs1>>C/C([O-])=C/C1C=NC=[S+]1  293 ± 3  287 ± 9
COc1ccc(-c2cncs2)cc1>>[CH2-][OH+]c1ccc(-c2cncs2)cc1  385 ± 4  373 ± 4
O=C(O)c1cncs1>>O=C(O)C1[C]N=CS1  367 ± 2  318 ± 9
N#CCc1cncs1>>N#CCC1[C]N=CS1  336 ± 2  293 ± 9
C[CH+]CCN>>[CH2+]CCCN  104 ± 2  46 ± 1
C[C+](C)C1CO1>>CC(C)C1=[O+]C1  79 ± 1  -7 ± 1